Computed reactions, easiest found (gas phase, no zero-point energy; products apart; closed-shell steps only; from a machine-learned potential)

N#C[C@@H]1C[C@H]1F

| product | reaction energy (kJ/mol) | barrier (kJ/mol) | kind |
|---|---|---|---|
| C/C(F)=C\C#N | -65 ± 2 | 263 ± 9 |  |
| N=C=C/C=C/F | 64 ± 2 | 469 ± 9 |  |

---

C=C(C)C(C)(O)CF

| product | reaction energy (kJ/mol) | barrier (kJ/mol) | kind |
|---|---|---|---|
| C=C(C)CC(C)=O.F | -6 ± 2 | 264 ± 2 | loss of hydrogen fluoride |
| C=C(C)C(=C)CF.O | 58 ± 2 | 292 ± 2 | loss of water |
| C=C(C)/C(C)=C\F.O | 53 ± 2 | 319 ± 2 | loss of water |
| C=CC.CC(=O)CF | 62 ± 2 | 382 ± 2 | loss of propene |
| C.C=C(C)C(=O)CF | 46 ± 2 | 385 ± 2 | loss of methane |
| C=C(C)C(C)=O.CF | 45 ± 2 | 429 ± 2 | loss of fluoromethane |